Lowest calculated barriers found (electronic energies, gas phase; relative to the pair in contact; products in contact; ±0.8 kcal/mol)

**COC(=O)/C=C\C(F)(F)F.C[O-]**
1. CO/C([O-])=C/C(OC)C(F)(F)F; Ea = 5.2 kcal/mol, ΔE = -28.4 kcal/mol  (addition)


**COC(=O)/C=C/Br.O=N[O-]**
1. COC(=O)/C=C/ON=O.[Br-]; Ea = 6.8 kcal/mol, ΔE = -18.5 kcal/mol  (substitution at carbon)